Loss of hydrogen bromide: 12 computed examples (gas phase, electronic energies; products apart; closed-shell steps only)

barrier, reaction energy in kJ/mol
BrCC1CCCC1 → Br.C=C1CCCC1: 246 ± 2, 82 ± 2
C[SiH2]Br → Br.C=[SiH2]: 340 ± 1, 322 ± 1
CS[C@@H](C)[C@H](O)Br → Br.CSC(C)C=O: 118 ± 2, 53 ± 2
NCCC(N)(Br)SN → Br.NC/C=C(/N)SN: 327 ± 2, 84 ± 2
C=C=C=NC(C)(Br)CC → Br.C=C=C=NC(=C)CC: 160 ± 3, 95 ± 3
C[C@@]1(Br)C[C@]1(N)O → Br.C=C1CC1(N)O: 289 ± 2, 144 ± 2
C=C=C(Br)NN=C → Br.C=C=C=NN=C: 149 ± 3, 85 ± 3
CCC(O)/C(=C/O)C(=S)Br → Br.CCC(O)C(=C=S)C=O: 87 ± 3, 80 ± 3
SC[SiH2]Br → Br.C1[SiH2]S1: 217 ± 1, 153 ± 1
C[C@@H](Br)[C@](Cl)(CF)CBr → Br.C=CC(Cl)(CF)CBr: 260 ± 3, 95 ± 3
CC(C)(Cl)CC(C)(Br)CSN → Br.C/C(=C/SN)CC(C)(C)Cl: 187 ± 3, 63 ± 3
CC(C)(O)C(Br)CO → Br.CC(C)(O)CC=O: 247 ± 3, 37 ± 3